Calculated reactions (gas phase, no zero-point energy; ±0.7 kcal/mol)

reaction, barrier (kcal/mol)
N[C@@]1(Cl)N=CCC[C@H]1CCl>>Cl.N=C1N=CCCC1CCl,19.8
N[C@@]1(Cl)N=CCC[C@H]1CCl>>NC1=[NH+]C=CCC1CCl.[Cl-],21.7
N[C@@]1(Cl)N=CCC[C@H]1CCl>>ClCC1CC=CN=C1Cl.N,44.4
N[C@@]1(Cl)N=CCC[C@H]1CCl>>C=C1CCC=NC1(N)Cl.Cl,63.6
N[C@@]1(Cl)N=CCC[C@H]1CCl>>N[C@@]1(Cl)NC=CC[C@H]1CCl,76.3